Calculated reactions, lowest barriers found (gas phase, no zero-point energy; products apart; closed-shell steps only)

CCC[C@@H](OC)OC[C@@H](C)N

| product | barrier (kcal/mol) | reaction energy (kcal/mol) | kind |
|---|---|---|---|
| C=C(C)N.CCCC(O)OC | 75.9 ± 0.8 | 8.4 ± 0.8 |  |
| CCC=N.CCCC(O)OC | 89.0 ± 0.8 | 9.6 ± 0.8 |  |
| C.CCCC(OC)OCC=N | 90.6 ± 2.1 | 20.1 ± 0.8 | loss of methane |

C=C/C=C(/P)C=O

| product | barrier (kcal/mol) | reaction energy (kcal/mol) | kind |
|---|---|---|---|
| PC1=COCC=C1 | 22.7 ± 0.5 | -2.7 ± 0.5 | ring closure (ring of 6) |
| C/C=C\C(P)=C=O | 31.6 ± 0.5 | -1.5 ± 0.5 | [1,5] hydrogen shift |
| O=CC1(P)C=CC1 | 36.1 ± 0.5 | 12.1 ± 0.5 | ring closure (ring of 4) |
| O=C1CC=CC1P | 45.9 ± 0.5 | -19.0 ± 0.5 |  |
| P[C@@]12C=CC[C@@H]1O2 | 48.5 ± 2.1 | 8.9 ± 0.5 |  |